Calculated barriers (electronic energies, gas phase; relative to separate molecules; from a machine-learned potential)

# C=CC=C.CC(Br)C1CC1
1. C=C[C@@H](C)[C@@](C)(Br)C1CC1; barrier 49.7 ± 2.1 kcal/mol  (addition)
2. C/C=C\C[C@@H]1C[C@@H]1[C@H](C)Br; barrier 60.2 ± 0.7 kcal/mol  (addition)
3. C/C=C\C[C@@H]1C[C@H]1[C@@H](C)Br; barrier 64.2 ± 0.7 kcal/mol  (addition)
4. C=CCCC(C)(Br)C1CC1; barrier 83.0 ± 0.8 kcal/mol  (addition)
5. C=CCCC1(C(C)Br)CC1; barrier 86.3 ± 0.7 kcal/mol  (addition)
6. C=C[C@@H](C)C1([C@@H](C)Br)CC1; barrier 88.5 ± 0.8 kcal/mol  (addition)